Calculated reaction energies (electronic energies, gas phase; reactants and products apart; closed-shell steps only; ±0.6 kcal/mol)

{
  "reactant": "C#CCCF.CCO",
  "reactions_kcal_mol": [
    {
      "product": "C=C(CCF)OCC",
      "reaction_energy": -35.2,
      "type": "addition"
    },
    {
      "product": "CCO/C=C/CCF",
      "reaction_energy": -31.9,
      "type": "addition"
    },
    {
      "product": "C=C(CCF)C(C)O",
      "reaction_energy": -38.0,
      "type": "addition"
    }
  ]
}
{
  "reactant": "CCO.OB(O)CF",
  "reactions_kcal_mol": [
    {
      "product": "CCOB(O)CF.O",
      "reaction_energy": 1.5
    }
  ]
}
{
  "reactant": "CC#CCF.CCO",
  "reactions_kcal_mol": [
    {
      "product": "CCO/C(C)=C/CF",
      "reaction_energy": -34.3,
      "type": "addition"
    },
    {
      "product": "CC#CCOCC.F",
      "reaction_energy": -4.1
    },
    {
      "product": "CC/C(CF)=C(/C)O",
      "reaction_energy": -42.6
    }
  ]
}
{
  "reactant": "CC(C)(C)CF.CCO",
  "reactions_kcal_mol": [
    {
      "product": "CCC(F)C(C)(C)C.O",
      "reaction_energy": -14.2
    },
    {
      "product": "CCCC(C)(C)CF.O",
      "reaction_energy": -10.1
    },
    {
      "product": "CCOC(C)(C)C.CF",
      "reaction_energy": 8.9
    }
  ]
}
{
  "reactant": "CC(=O)CF.CCO",
  "reactions_kcal_mol": [
    {
      "product": "CC(O)CF.CC=O",
      "reaction_energy": -0.7
    },
    {
      "product": "CCOC(C)(O)CF",
      "reaction_energy": -12.7,
      "type": "addition"
    }
  ]
}
{
  "reactant": "CCO.COC(=O)CF",
  "reactions_kcal_mol": [
    {
      "product": "CCOC(O)(CF)OC",
      "reaction_energy": -1.4,
      "type": "addition"
    },
    {
      "product": "CCOC(=O)CF.CO",
      "reaction_energy": 0.1
    },
    {
      "product": "COC(O)(CF)CCO",
      "reaction_energy": -1.7,
      "type": "addition"
    },
    {
      "product": "CO.O=C(CF)CCO",
      "reaction_energy": 9.3
    },
    {
      "product": "CCOC(=O)OC.CF",
      "reaction_energy": -8.2
    },
    {
      "product": "CCCO.O=C(O)CF",
      "reaction_energy": -9.6
    }
  ]
}